Calculated barriers for different R in [R]CN=C with methanethiol (addition) (electronic energies, gas phase; relative to separate molecules; lowest routes found; machine-learned potential)

R = amino: C=NCN.CS → CSCNCN

barrier, reaction energy (kcal/mol)
dimethylamino: 25.9 ± 0.6, -19.6 ± 0.6
H: 26.5 ± 0.4, -19.4 ± 0.3
vinyl: 27.3 ± 0.5, -19.4 ± 0.5
silyl: 27.6 ± 0.4, -18.9 ± 0.4
hydroxymethyl: 30.3 ± 0.5, -17.1 ± 0.5
phenyl: 31.0 ± 0.8, -20.7 ± 0.8
acetoxy: 31.5 ± 0.6, -19.3 ± 0.6
amino: 33.3 ± 0.4, -19.8 ± 0.4